Computed activation energies (gas phase, electronic energies; relative to separate molecules; closed-shell steps only)

# C[C@@]1(CO)CCC[C@H](N)O1
- CC(O)(CO)CCCC=N: barrier 256 ± 3 kJ/mol
- C/C(=C\O)CCCC(N)O: barrier 314 ± 3 kJ/mol
- C/C(=C\CCC(N)O)CO: barrier 352 ± 3 kJ/mol
- CC(CO)CCCC(N)=O: barrier 355 ± 3 kJ/mol
- C=O.C[C@H]1CCC[C@H](N)O1: barrier 433 ± 3 kJ/mol
- CCCC(C)(CO)OC=N: barrier 435 ± 3 kJ/mol


# CC=C=C1COO1
- C=O.CC=C=C=O: barrier 66 ± 8 kJ/mol


# NCCC#CC=O
- C=C=CC=O.C=N: barrier 207 ± 2 kJ/mol
- C=CC#CC=O.N: barrier 235 ± 2 kJ/mol
- NCC=C=C=CO: barrier 268 ± 2 kJ/mol
- O=C/C=C1\CCN1: barrier 296 ± 2 kJ/mol
- NC1CC1=C=CO: barrier 319 ± 9 kJ/mol


# C#C/C=C\NC.O=C1C=COC1
- C=C=CC(NC)C1=CC(=O)CO1: barrier 248 ± 4 kJ/mol
- CNC1C=C=CC(=O)CO/C=C\1: barrier 276 ± 4 kJ/mol